Computed reactions, easiest found (gas phase, electronic energies; products apart; closed-shell steps only; from a machine-learned potential)

C=C/C(C)=N\N(C)CC

| product | barrier (kJ/mol) | reaction energy (kJ/mol) | kind |
|---|---|---|---|
| CCC/C=C(C)\N=N\C | 255 ± 3 | -23 ± 3 | [1,5] shift of a group |
| CC/C=C(C)\N=N\CC | 267 ± 3 | -29 ± 3 | [1,5] shift of a group |
| CCN1CC(C)C(C)=N1 | 379 ± 3 | -102 ± 3 |  |

* * *

C=C(C#CPC)CC

| product | barrier (kJ/mol) | reaction energy (kJ/mol) | kind |
|---|---|---|---|
| C=C.C=C=C=CPC | 278 ± 3 | +168 ± 3 | loss of ethylene |
| CPC#CC1(C)CC1 | 326 ± 9 | +31 ± 2 |  |

* * *

C1CC2=C1OO2

| product | barrier (kJ/mol) | reaction energy (kJ/mol) | kind |
|---|---|---|---|
| O=C1CCC1=O | 18 ± 1 | -569 ± 1 | ring opening |